Isomers, calculated energies in kcal/mol (gas phase, no zero-point energy; best shapes found; ±0.5 kcal/mol)

| isomer | energy |
|---|---|
| N=CC#CC=O | 0.0 |
| NC=C=C=C=O | 6.0 |
| N=CC1=CC1=O | 6.0 |
| N=C=C=C=CO | 18.6 |
| OC=C=C1C=N1 | 37.1 |

---

| isomer | energy |
|---|---|
| C#CC(=S)CCl | 0.0 |
| S=CC#CCCl | 0.6 |
| ClCC1=C2[CH-][S+]21 | 63.2 |

---

| isomer | energy |
|---|---|
| C=C[C@@]1(Cl)C(=O)CC[C@@H]1F | 0.0 |
| C=CC1=C(F)CCC1(O)Cl | 1.9 |
| F[C@H]1CC[C@]2(Cl)OCC=C12 | 3.7 |
| C=C[C@]1(O)C(Cl)=CC[C@@H]1F | 10.4 |
| C/C=C1/OC(Cl)=CCC1F | 13.3 |
| C=C[C@]12O[C@@]1(Cl)CC[C@@H]2F | 16.6 |
| C=C=C1[C@@H](F)CC[C@@]1(O)Cl | 19.0 |

---

| isomer | energy |
|---|---|
| C[C@H]1OCO[C@@]1(C)N | 0.0 |
| CCOCOC(C)=N | 8.3 |
| CC(=N)C(C)OCO | 9.0 |

---

| isomer | energy |
|---|---|
| CCOC(=O)C(=N)S | 0.0 |
| N=C(S)C(=O)CCO | 8.9 |
| NC(=S)C1(O)CCO1 | 9.6 |
| N=C(S)C1(O)CCO1 | 21.6 |

---

| isomer | energy |
|---|---|
| CC[N+](C)(C)Cc1cccs1 | 0.0 |
| CC[s+]1cccc1CN(C)C | 32.7 |
| CCN(C)Cc1ccc[s+]1C | 34.6 |
| CC[N+](C)(C)CC#CCC=S | 49.8 |

---

| isomer | energy |
|---|---|
| NC1CCOC=N1 | 0.0 |
| N/C=N/CCC=O | 3.0 |
| NC1N=CCCO1 | 4.2 |
| N/C=N/C=C\CO | 10.1 |
| N=CCCOC=N | 11.2 |
| N=C/N=C\CCO | 17.0 |

---

| isomer | energy |
|---|---|
| C/C=C/C(=S)CC | 0.0 |
| C/C=C\C(=S)CC | 3.7 |
| CC=C=C(S)CC | 19.1 |
| CCC1=C(CC)S1 | 28.7 |
| CCC1=C(S)C1C | 34.3 |

---

| isomer | energy |
|---|---|
| C=C(C)/C=C\PO | 0.0 |
| C[C@@]12C[C@@H](C1)P2O | 5.1 |
| CC1=CC(PO)C1 | 6.2 |

---

| isomer | energy |
|---|---|
| CC(=O)C(=O)NC(F)=S | 0.0 |
| CC(=C=O)OC1(F)NS1 | 65.8 |
| CC(=C=O)O/C(F)=[NH+]\[S-] | 69.8 |